Computed reactant, transition state and product (electronic energies, gas phase; ±0.4 kcal/mol)

C#C/C(=C/C)N=C=O → C#C/C(C=C)=N/C=O ([1,5] hydrogen shift)

Reactant (Å):
C 1.3 -2.9 -0.8
C 0.9 -1.8 -0.5
C 0.4 -0.5 -0.2
C -0.9 -0.2 -0.2
C -1.5 1.2 0.1
N 1.4 0.4 0.3
C 1.4 1.5 0.7
O 1.7 2.6 1.1
H 1.6 -3.8 -1.1
H -1.6 -0.9 -0.6
H -1.1 1.5 1.1
H -1.2 1.9 -0.6
H -2.6 1.1 0.2

Transition state (Å), 47.0 kcal/mol above it:
C 1.2 -2.9 -0.8
C 0.8 -1.8 -0.6
C 0.4 -0.5 -0.3
C -1.0 -0.1 -0.4
C -1.4 1.2 -0.0
N 1.3 0.4 0.2
C 0.9 1.5 0.8
O 1.3 2.6 1.1
H 1.5 -3.9 -1.0
H -1.7 -1.0 -0.4
H -0.4 1.3 1.1
H -0.9 2.0 -0.5
H -2.4 1.3 0.3

Product (Å), at 20.7 kcal/mol:
C 1.1 -2.8 -1.0
C 0.8 -1.7 -0.6
C 0.4 -0.4 -0.0
C -1.1 -0.1 -0.3
C -1.5 1.1 -0.5
N 1.2 0.3 0.6
C 0.9 1.5 1.2
O 1.1 2.6 0.8
H 1.4 -3.7 -1.5
H -1.7 -1.0 -0.4
H 0.5 1.3 2.3
H -0.9 2.0 -0.5
H -2.6 1.3 -0.7

Changing bonds at start, saddle and product (Å; atoms numbered as listed): C5–H11 1.09, 1.54, 3.44; C7–H11 2.62, 1.27, 1.10


CC1[C@@H](O)O[C@@H]1O → CC(C=O)C(O)O

Reactant (Å):
C 0.4 -1.5 0.6
C 0.6 -0.1 0.1
C -0.0 0.2 -1.3
O -0.5 -0.8 -2.1
O -1.0 1.0 -0.6
C -0.3 1.0 0.6
O 0.3 2.2 0.9
H 0.8 -1.6 1.6
H -0.6 -1.8 0.6
H 1.0 -2.2 -0.0
H 1.7 0.2 0.2
H 0.6 0.9 -1.9
H -1.1 -1.3 -1.5
H -1.0 0.7 1.4
H -0.4 2.8 1.1

Transition state (Å), 42.8 kcal/mol above it:
C 0.8 -1.5 0.5
C 0.7 -0.1 -0.0
C 0.1 0.0 -1.4
O -0.9 -0.9 -1.8
O -1.1 1.1 -0.8
C -0.5 0.8 0.5
O 0.0 1.9 1.2
H 1.1 -1.4 1.6
H -0.1 -2.0 0.4
H 1.6 -2.0 0.0
H 1.6 0.5 0.0
H 0.6 0.5 -2.2
H -1.5 0.1 -1.2
H -1.2 0.3 1.2
H -0.7 2.4 1.5

Product (Å), at -11.2 kcal/mol:
C 1.3 -0.9 0.6
C 0.5 0.1 -0.3
C 0.1 -0.6 -1.6
O -1.0 -0.6 -2.1
O -1.5 1.5 -0.3
C -0.8 0.5 0.4
O -0.4 1.1 1.6
H 1.6 -0.4 1.5
H 0.7 -1.8 0.9
H 2.1 -1.3 0.0
H 1.1 0.9 -0.5
H 1.0 -1.0 -2.1
H -1.8 1.0 -1.1
H -1.4 -0.3 0.6
H -1.1 1.6 2.0

Bond lengths, start to saddle to product (Å; atoms in order): C3–O5 1.44, 1.69, 2.93; O4–H13 0.96, 1.29, 2.12; O5–H13 2.48, 1.20, 0.96